Computed reactions, easiest found (gas phase, no zero-point energy; relative to separate molecules; products apart, ions in contact; closed-shell steps only; machine-learned potential)

Reactions of CC(=S)N(N)S

| product | barrier (kJ/mol) | reaction energy (kJ/mol) |
|---|---|---|
| CC(S)(S)N=N | 106 ± 2 | 5 ± 2 |
| CC(=S)N([NH3+])[S-] | 113 ± 2 | 53 ± 2 |


Reactions of C1[SiH2][C@@H]2C[C@H]12.C=C(F)NCC

| product | barrier (kJ/mol) | reaction energy (kJ/mol) |
|---|---|---|
| CCN[C@@H](F)C[Si@H]1C[C@H]2C[C@H]21 | 140 ± 3 | -142 ± 3 |


Reactions of C#CC(=O)C=O.F/C(Cl)=C\S

| product | barrier (kJ/mol) | reaction energy (kJ/mol) |
|---|---|---|
| O=CC(=O)C1=CC(F)(Cl)[CH-][SH+]1 | 83 ± 3 | -36 ± 3 |
| C=C(C(=O)C=O)C(F)(Cl)C=S | 97 ± 3 | -171 ± 3 |
| O=CC(=O)/C=C/C(F)(Cl)C=S | 104 ± 3 | -184 ± 3 |


Reactions of NN1CC=CCC1

| product | barrier (kJ/mol) | reaction energy (kJ/mol) |
|---|---|---|
| C=CCCCN=N | 213 ± 2 | 47 ± 2 |
| C1=CCCN=C1.N | 265 ± 2 | -52 ± 2 |
| C=C/C=C\CNN | 309 ± 9 | 71 ± 2 |
| C1CN2CCC1N2 | 329 ± 2 | -23 ± 2 |


Reactions of C=C(CN)N(CO)CON

| product | barrier (kJ/mol) | reaction energy (kJ/mol) |
|---|---|---|
| C/C(CN)=N/CON.C=O | 145 ± 3 | 91 ± 3 |
| C=C(CN)NCON.C=O | 210 ± 3 | 76 ± 3 |
| C/C(CN)=N\CON.C=O | 213 ± 3 | 67 ± 3 |
| NCC1COCN1CON | 356 ± 3 | 1 ± 3 |


Reactions of CCC(=O)/C(Br)=C(/O)CSC

| product | barrier (kJ/mol) | reaction energy (kJ/mol) |
|---|---|---|
| CC/C(O)=C(Br)/C(O)=C\SC | 131 ± 3 | 55 ± 3 |
| C=C(O)C(Br)C(=O)CC.C=S | 201 ± 3 | 124 ± 3 |
| CC/C([O-])=C(\Br)C(O)/C=[S+]/C | 272 ± 3 | 249 ± 9 |
| CCC(=O)C(Br)C(=O)CSC | 317 ± 4 | -15 ± 3 |
| CC=C=O.CSC/C(O)=C/Br | 401 ± 3 | 135 ± 3 |


Reactions of C#CC(Br)=C=C.N[C@@H]1[C@H](O)[C@@H]1Cl

| product | barrier (kJ/mol) | reaction energy (kJ/mol) |
|---|---|---|
| C#C[C-](Br)C(=C)[NH2+][C@@H]1[C@H](O)[C@@H]1Cl | 83 ± 4 | 34 ± 4 |


Reactions of C[C@@H](O)S[C@@H](N)ON

| product | barrier (kJ/mol) | reaction energy (kJ/mol) |
|---|---|---|
| CC(O)S.N=CON | 199 ± 2 | 51 ± 2 |
| CC(O)SN.NC=O | 217 ± 9 | -141 ± 2 |
| CC=O.NOC(N)S | 222 ± 2 | 63 ± 2 |


Reactions of CCC1(Br)NCCC1=N

| product | barrier (kJ/mol) | reaction energy (kJ/mol) |
|---|---|---|
| CCC1=[NH+]CCC1=N.[Br-] | 51 ± 3 | 19 ± 3 |
| C=NC(Br)(CC)C(=C)N | 323 ± 3 | 96 ± 3 |
| CC[C@@]1(Br)N2CC[C@@]21N | 375 ± 3 | 158 ± 3 |
| CCC(Br)NCCC#N | 398 ± 3 | 5 ± 3 |


Reactions of C[C@@H]1O[C@H]1O[C@@](C)(N)/C=C/O

| product | barrier (kJ/mol) | reaction energy (kJ/mol) |
|---|---|---|
| CCC(=O)OC(C)(N)/C=C/O | 279 ± 9 | -165 ± 3 |


Reactions of COCC(C#[O+])COC

| product | barrier (kJ/mol) | reaction energy (kJ/mol) |
|---|---|---|
| C[O+]1COCC(C=O)C1 | 128 ± 2 | -6 ± 2 |
| COCC1C[O+]=C1OC | 206 ± 2 | -15 ± 2 |


Reactions of CC[C@@](C)(Cl)C[C@@H]1C[C@@H]1S

| product | barrier (kJ/mol) | reaction energy (kJ/mol) |
|---|---|---|
| C=C(CC)C[C@@H]1C[C@@H]1S.Cl | 215 ± 3 | 88 ± 3 |
| CC[C@@](C)(Cl)C[C@H](C)C=S | 236 ± 3 | -32 ± 3 |
| CCC(C)(Cl)CCCC=S | 240 ± 3 | -29 ± 3 |
| CCC(C)(Cl)C/C(C)=C\S | 288 ± 9 | -40 ± 3 |
| CCC(C)(Cl)C/C=C(/C)S | 301 ± 9 | -46 ± 3 |
| C=C(S)CCC(C)(Cl)CC | 306 ± 3 | -33 ± 3 |
| CC[C@@](C)(Cl)/C=C/[C@H](C)S | 315 ± 9 | -33 ± 3 |